Calculated reactions (electronic energies, gas phase; relative to separate molecules; closed-shell steps only; ±2 kJ/mol)

C=C(F)C(C)N(C)CN
* C[C@H]1N(C)CN[C@]1(C)F, Ea = 215 kJ/mol
* C=C(F)C(C)NC.C=N, Ea = 228 kJ/mol
* C#CC(C)N(C)CN.F, Ea = 304 kJ/mol
* C=NC(C)C(=C)F.CN, Ea = 318 kJ/mol

C/C(Br)=C/N.C1CC2=C(OO2)S1
* C[C@](Br)(C=N)[C@@]12CCS[C@@H]1OO2, Ea = 58 kJ/mol
* C=C(Br)[C@H](N)[C@]12CCS[C@H]1OO2, Ea = 73 kJ/mol

C=C(O)CC(S)CN
* C=C(C)O.NCC=S, Ea = 139 kJ/mol
* CC(=O)CC(S)CN, Ea = 242 kJ/mol
* C[C@]1(O)C[C@H](S)CN1, Ea = 249 kJ/mol
* C=C(O)CC=S.CN, Ea = 298 kJ/mol

COC(C)(OC)ON
* C=C(OC)OC.NO, Ea = 253 kJ/mol
* COC(C)=O.C[NH2+][O-], Ea = 282 kJ/mol
* CC(=O)ON.COC, Ea = 309 kJ/mol
* C=C(OC)ON.CO, Ea = 314 kJ/mol

COCC(C)(N)CO
* C=C(CO)COC.N, Ea = 297 kJ/mol
* CO/C=C(/C)CO.N, Ea = 310 kJ/mol
* CC(=N)CCO.CO, Ea = 373 kJ/mol
* C=O.COCC(C)N, Ea = 396 kJ/mol
* CO.COCC(C)=N, Ea = 438 kJ/mol

CC(C)(Cl)C(C)(C)CF
* C=C(C)C(C)(C)CF.Cl, Ea = 220 kJ/mol
* CC(C)(C)C(C)(Cl)CF, Ea = 251 kJ/mol
* CCC(C)(F)C(C)(C)Cl, Ea = 330 kJ/mol
* CC(C)(F)CC(C)(C)Cl, Ea = 358 kJ/mol
* C=C(C)C(C)(C)Cl.CF, Ea = 430 kJ/mol